Lowest calculated barriers found (gas phase, electronic energies; reactants and products apart; closed-shell steps only)

From C=COOC(C)CC

| product | barrier (kcal/mol) | reaction energy (kcal/mol) |
|---|---|---|
| CC=O.CCC(C)=O | 17 ± 1 | -64 ± 1 |
| CCC(C)OCC=O | 21 ± 2 | -60 ± 1 |


From OCCSF.[SiH3]N1CCN1

| product | barrier (kcal/mol) | reaction energy (kcal/mol) |
|---|---|---|
| F[SiH3].OCCSN1CCN1 | 20 ± 1 | -38 ± 1 |
| F[SiH2]N1CCN1.OCCS | 45 ± 1 | -68 ± 1 |


From C1=NNN2SC=C2C1.OC1CCN1O

| product | barrier (kcal/mol) | reaction energy (kcal/mol) |
|---|---|---|
| O[C@@H]1CCN1O[C@H]1CC2=CSN2NN1 | 48 ± 1 | -7 ± 1 |


From C=C(C)/C(N=O)=C(/Cl)Br

| product | barrier (kcal/mol) | reaction energy (kcal/mol) |
|---|---|---|
| C=C(C)C1=NOC1(Cl)Br | 31 ± 2 | -10 ± 1 |
| CC1=C(N=O)C(Cl)(Br)C1 | 39 ± 1 | 1 ± 2 |


From C=C=CC(O)(S)CF

| product | barrier (kcal/mol) | reaction energy (kcal/mol) |
|---|---|---|
| C#CC.OC(=S)CF | 37 ± 1 | 10 ± 1 |
| C=C=CC(=S)CF.O | 41 ± 1 | 9 ± 1 |
| C#CC.O=C(S)CF | 44 ± 1 | 7 ± 1 |
| C=C=CC(=O)CF.S | 46 ± 1 | 9 ± 1 |
| C#C/C=C(/O)CF.S | 52 ± 1 | 16 ± 1 |


From C=C(CN)NCC(C)N

| product | barrier (kcal/mol) | reaction energy (kcal/mol) |
|---|---|---|
| C=C(C)N.CC(=N)CN | 63 ± 1 | 10 ± 1 |
| C/C(CN)=N/CC(C)N | 66 ± 1 | -1 ± 1 |
| C=CCNC(=C)CN.N | 81 ± 1 | 18 ± 1 |